Computed reactions and their energies (gas phase, electronic energies; reactants and products apart; closed-shell steps only; machine-learned potential, ±0.03 eV)

Reactant: N#CC1(N)NN1.NSCC1CN1
Product: NSCC1CN1N[C]C1(N)NN1
Reaction energy: 1.97 eV

Reactant: C=CO[C@@](N)(C=O)[C@H](C)CN
Product: CC(CN)C(=N)C=O.CC=O
Reaction energy: -0.07 eV

Reactant: C=CO[C@@](N)(C=O)[C@H](C)CN
Product: C/C(CN)=C(/N)C=O.CC=O
Reaction energy: -0.18 eV

Reactant: C=CO[C@@](N)(C=O)[C@H](C)CN
Product: C=CO.CC(CN)C(=N)C=O
Reaction energy: 0.33 eV

Reactant: C=CO[C@@](N)(C=O)[C@H](C)CN
Product: C=CCN.C=CO/C(N)=C/O
Reaction energy: 1.30 eV

Reactant: N[SiH2]CC/C=C/[SiH3]
Product: [SiH3]CC1CC[SiH2]N1
Reaction energy: -0.38 eV

Reactant: N[SiH2]CC/C=C/[SiH3]
Product: C=CC[SiH3].C=[SiH]N
Reaction energy: 1.78 eV

Reactant: N[SiH2]CC/C=C/[SiH3]
Product: [SiH3]C1CCC[SiH2]N1
Reaction energy: -0.31 eV